Calculated reaction energies (electronic energies, gas phase; products apart; closed-shell steps only; from a machine-learned potential, ±2 kJ/mol)

CNC(C)C(C)C
- C=CC(C)C.CN: ΔE 80 kJ/mol  (loss of methylamine)
- CC=C(C)C.CN: ΔE 67 kJ/mol  (loss of methylamine)
- C.C/N=C/C(C)C: ΔE 48 kJ/mol  (loss of methane)
- C/C=N\C.CCC: ΔE 76 kJ/mol
- C/C=N/C.CCC: ΔE 61 kJ/mol